Calculated barriers (gas phase, no zero-point energy; closed-shell steps only; machine-learned potential)

CC(=[CH2:1])[N:2]1CC[CH:3]1[CH3:4]>>CC([CH3:1])=[N:2]CC[CH:3]=[CH2:4]
broken N2-C3, C4-H5; formed C1-H5
barrier 46.2 ± 0.7 kcal/mol

* * *

C=C1C[C@@H](CC)[C@]1(C)[C@H:1]([CH3:2])[F:3]>>C=C1C[C@@H](CC)[C@]1(C)[CH:1]=[CH2:2].[FH:3]
broken C1-F3, C2-H4; formed F3-H4
barrier 60.9 ± 0.8 kcal/mol

C=[C:1]1C[C@@H](CC)[C@:2]1(C)[C@H:3](C)F>>C=[CH:1]CC(CC)/[C:2](C)=[C:3](/C)F
broken C1-C2, C3-H4; formed C1-H4
barrier 106.2 ± 0.8 kcal/mol

CC[C@@H]1C[C:2](=[CH2:1])[C@@:3]1(C)[C@H](C)F>>CC[C@H](C[C:2]#[CH:1])[C@H:3](C)[C@H](C)F
broken C1-H4, C2-C3; formed C3-H4
barrier 108.8 ± 0.8 kcal/mol

* * *

O=C[C:1]1([CH2:2]F)CC[CH2:3]1>>O=C/[C:1](CC[CH3:3])=[CH:2]\F
broken C1-C3, C2-H4; formed C3-H4
barrier 61.1 ± 2.1 kcal/mol